C1=C(C2CC2)CC1 with 6 partners: lowest computed barriers found (gas phase, no zero-point energy; relative to separate molecules; machine-learned potential, ±0.6 kcal/mol)

phosphine: PC1(C2CC2)CCC1, barrier 43 kcal/mol, ΔE -26 kcal/mol
N,N-dimethylvinylamine: CN(C)CCC1CCC1=C1CC1, barrier 46 kcal/mol, ΔE -10 kcal/mol
pyrrole: C1=C[C@@H]2N[C@H]1[C@]1(C3CC3)CC[C@H]21, barrier 29 kcal/mol, ΔE -5 kcal/mol
1-methoxybutadiene: CO[C@H]1C=CC[C@H]2CC[C@]21C1CC1, barrier 25 kcal/mol, ΔE -40 kcal/mol
ozone: C1CC1[C@]12CC[C@H]1OOO2, barrier 2 kcal/mol, ΔE -65 kcal/mol
formic acid: O=COC1(C2CC2)CCC1, barrier 29 kcal/mol, ΔE -20 kcal/mol